Loss of hydrogen sulfide: 12 computed examples (gas phase, electronic energies; products apart; closed-shell steps only)

reaction energy, barrier in kJ/mol
- CC(NS)SCC[SiH3] → CC(=N)SCC[SiH3].S: -5 ± 2, 308 ± 3
- CC1=C(C(C)S)CCCC1 → C=CC1=C(C)CCCC1.S: 75 ± 3, 248 ± 9
- CC[SiH](CC)SC(O)(F)S → CC[SiH](CC)SC(=O)F.S: -24 ± 3, 169 ± 3
- NC(S)C(Br)=C=O → N=CC(Br)=C=O.S: 50 ± 2, 147 ± 2
- CC1=C(C(C)S)CCCC1 → C/C=C1\CCCC=C1C.S: 64 ± 3, 248 ± 3
- CC[C@@H](Br)[C@H](C)S → C/C=C(\Br)CC.S: 83 ± 2, 301 ± 2
- C[Si@@H](CP)CC(=O)[C@H](O)S → C[SiH](CP)CC(=O)C=O.S: 72 ± 3, 233 ± 3
- CC(C)SSC(N)S → CC(C)SSC=N.S: 54 ± 2, 150 ± 2
- CN1NC1(C)S → CC1=NN1C.S: 114 ± 2, 263 ± 2
- C[C@H](O)O[C@@](C)(O)[C@@H](C)S → C=C[C@](C)(O)O[C@H](C)O.S: 108 ± 3, 318 ± 3
- COCN(C)CCS → C=CN(C)COC.S: 64 ± 2, 310 ± 2
- C=C(COC)C(=N)S → C=C(C#N)COC.S: 27 ± 2, 232 ± 2